Calculated reaction energies (electronic energies, gas phase; closed-shell steps only; ±3 kJ/mol)

From C[C@@H]1ONCC[C@@H](C)O1

| product | reaction energy (kJ/mol) |
|---|---|
| CC(=O)OC(C)CCN | -203 |
| C[C@H](O)O[C@H](C)CC=N | -109 |
| C=COC(C)CCNO | +80 |
| C/C=C/CNOC(C)O | +41 |
| C=CCCNOC(C)O | +51 |
| C=C[C@@H](C)O[C@H](C)ON | +77 |